Loss of methanol, calculated barrier and reaction energy (gas phase, electronic energies; products apart, ions in contact; closed-shell steps only; ±0.6 kcal/mol)

(barrier, reaction energy; kcal/mol)
CO[C@H]1CN=C[C@@H]1C>>CC1C=CN=C1.CO  68.7  14.5
COC(C)(C)CC#CBr>>CC(C)=CC#CBr.CO  62.1  13.3
COC(=O)C=[NH2+]>>CO.[NH2+]=C=C=O  68.8  58.7
C=CC/C(OC)=C(\Cl)CC>>C=CC=C=C(Cl)CC.CO  75.0  26.5
COC(C)(N)COC(C)C>>C=C(N)COC(C)C.CO  56.5  17.8
COC(C)(O)C[SiH2]CCl>>C=C(O)C[SiH2]CCl.CO  68.7  25.7